Computed barriers and reaction energies (gas phase, no zero-point energy; relative to separate molecules; products apart, ions in contact; from a machine-learned potential)

C#CCC1=CC(=O)C=C[C:2]1=[O:1].[ClH:3]>>C#CCC1=CC(=O)C=C[C:2]1([OH:1])[Cl:3]
broken Cl3–H4; formed O1–H4, C2–Cl3
reaction energy -5 ± 1 kcal/mol, barrier 24 ± 1 kcal/mol

O=C1C=CC(=O)C(C[C:1]#[CH:2])=C1.[ClH:3]>>O=C1C=CC(=O)C(C[C:1](=[CH2:2])[Cl:3])=C1
broken Cl3–H4; formed C1–Cl3, C2–H4
reaction energy -33 ± 1 kcal/mol, barrier 39 ± 1 kcal/mol

C#CC[C:2]1=[CH:1]C(=O)C=CC1=O.[ClH:3]>>C#CC[C:2]1([Cl:3])C(=O)C=CC(=O)[CH2:1]1
broken Cl3–H4; formed C1–H4, C2–Cl3
reaction energy -12 ± 1 kcal/mol, barrier 42 ± 1 kcal/mol

---

COC(=O)C1=CC(=O)[CH:2]=[CH:1]C1=O.O[N+](=[O:3])[O-:4]>>COC(=O)C1=CC(=O)[C@@H:2]2[C@H:1](C1=O)[O:4]N(O)[O:3]2
formed C1–O4, C2–O3
reaction energy 3 ± 1 kcal/mol, barrier 34 ± 1 kcal/mol

---

C(=[CH2:3])[OH:4].CC(=O)C[C:2]1=[CH:1]C(=O)C=CC1=O>>CC(=O)C[C@@H:2]1C(=O)C=CC(=O)[C@H:1]1[CH2:3]C=[O:4]
broken O4–H5; formed C1–C3, C2–H5
reaction energy -27 ± 1 kcal/mol, barrier 26 ± 1 kcal/mol

---

O[C:1](C(N[SiH3:3])C(F)F)=[O:2]>>O[C@@H:1]1[C@H](C(F)F)N[SiH2:3][O:2]1
broken Si3–H4; formed C1–H4, O2–Si3
reaction energy -23 ± 1 kcal/mol, barrier 52 ± 1 kcal/mol

O=[C:1](C(N[SiH3:3])C(F)F)[OH:2]>>O=[CH:1]C(N[SiH2:3][OH:2])C(F)F
broken C1–O2, Si3–H4; formed C1–H4, O2–Si3
reaction energy -23 ± 1 kcal/mol, barrier 56 ± 1 kcal/mol

O=C(O)[CH:1](N[SiH3])[CH:2](F)[F:3]>>O=C(O)/[C:1](N[SiH3])=[CH:2]\F.[FH:3]
broken C1–H4, C2–F3; formed F3–H4
reaction energy 17 ± 1 kcal/mol, barrier 69 ± 1 kcal/mol

OC([CH:1](N[SiH3])C(F)F)=[O:2]>>OC(=[C:1](N[SiH3])C(F)F)[OH:2]
broken C1–H3; formed O2–H3
reaction energy 17 ± 1 kcal/mol, barrier 71 ± 1 kcal/mol

O=[C:2]([CH:1](N[SiH3])C(F)F)[OH:3]>>FC(F)[CH2:1]N[SiH3].O=[C:2]=[O:3]
broken C1–C2, O3–H4; formed C1–H4
reaction energy -8 ± 1 kcal/mol, barrier 77 ± 1 kcal/mol

O=[C:2]([CH:1](N[SiH3])C(F)F)[OH:3]>>O=[C:2]=[C:1](N[SiH3])C(F)F.[OH2:3]
broken C1–H4, C2–O3; formed O3–H4
reaction energy 39 ± 1 kcal/mol, barrier 77 ± 1 kcal/mol

---

CC1(NF)COC(=[CH2:1])C1=C=[NH:2]>>CC1(NF)COC([CH3:1])=C1C#[N:2]
broken N2–H3; formed C1–H3
reaction energy -33 ± 1 kcal/mol, barrier 37 ± 1 kcal/mol

C[C:2]1([NH:3]F)COC(=[CH2:1])[C:4]1=C=N>>C/[C:2](COC([CH3:1])=[C:4]=C=N)=[N:3]\F
broken C2–C4, N3–H5; formed C1–H5
reaction energy 13 ± 1 kcal/mol, barrier 60 ± 1 kcal/mol

C=C1OC[C:1](C)([NH:2]F)[C:3]1=C=N>>C=C(OC/[C:1](C)=[N:2]/F)[CH:3]=C=N
broken C1–C3, N2–H4; formed C3–H4
reaction energy 4 ± 1 kcal/mol, barrier 68 ± 1 kcal/mol

C=C1OC[C:1]([CH3:2])([NH:3][F:4])C1=C=N>>C=C1OC[C:1](=[NH:3])C1=C=N.[CH3:2][F:4]
broken C1–C2, N3–F4; formed C2–F4
reaction energy -23 ± 1 kcal/mol, barrier 84 ± 1 kcal/mol

C=C1OC[C:1](NF)([CH3:2])C1=C=[NH:3]>>C=C1OC[C:1](NF)=C1C#[N:3].[CH4:2]
broken C1–C2, N3–H4; formed C2–H4
reaction energy -5 ± 1 kcal/mol, barrier 86 ± 1 kcal/mol

---

C[SiH2]NO[C:1](C)([OH:2])[Br:3]>>C[SiH2]NO[C:1](C)=[O:2].[BrH:3]
broken C1–Br3, O2–H4; formed Br3–H4
reaction energy 0 ± 1 kcal/mol, barrier 21 ± 1 kcal/mol

CC(O)(Br)[O:4][NH:3][SiH2:2][CH3:1]>>CC(O)(Br)[O:4][SiH2:2][NH:3][CH3:1]
broken C1–Si2, N3–O4; formed C1–N3, Si2–O4
reaction energy -59 ± 1 kcal/mol, barrier 54 ± 1 kcal/mol

C[SiH2]NO[C:1](O)([CH3:2])[Br:3]>>C[SiH2]NO[CH:1](O)[CH2:2][Br:3]
broken C1–Br3, C2–H4; formed C1–H4, C2–Br3
reaction energy 7 ± 1 kcal/mol, barrier 65 ± 1 kcal/mol

CC(O)(Br)[O:3][NH:2][SiH2:1]C>>CC(O)(Br)[OH:3].C[SiH:1]=[NH:2]
broken Si1–H4, N2–O3; formed O3–H4
reaction energy -3 ± 1 kcal/mol, barrier 71 ± 2 kcal/mol

---

O=C(C(CO)N[c:2]1occ[cH:3]1)[OH:1]>>O=C1[C@H](CO)N[C@@:2]2(OC=C[CH2:3]2)[O:1]1
broken O1–H4; formed O1–C2, C3–H4
reaction energy 2 ± 1 kcal/mol, barrier 41 ± 1 kcal/mol

O=[C:2]([CH:1](CO)Nc1ccco1)[OH:3]>>O=[C:2]=[C:1](CO)Nc1ccco1.[OH2:3]
broken C1–H4, C2–O3; formed O3–H4
reaction energy 43 ± 1 kcal/mol, barrier 83 ± 1 kcal/mol

O=C(O)[CH:1](Nc1ccco1)[CH2:2][OH:3]>>O=C(O)[CH2:1]Nc1ccco1.[CH2:2]=[O:3]
broken C1–C2, O3–H4; formed C1–H4
reaction energy 22 ± 1 kcal/mol, barrier 92 ± 1 kcal/mol

---

C[N+](=[CH2:3])[O-:4].O=C1C(S)=CC(=O)[CH:2]=[CH:1]1>>CN1[CH2:3][C@H:2]2C(=O)C=C(S)C(=O)[C@H:1]2[O:4]1
formed C1–O4, C2–C3
reaction energy -24 ± 1 kcal/mol, barrier 7 ± 1 kcal/mol

C[N+](=[CH2:3])[O-:4].O=C1C=C[C:1](=[O:2])C=C1S>>CN1[CH2:3][O:2][C:1]2(C=CC(=O)C(S)=C2)[O:4]1
formed C1–O4, O2–C3
reaction energy -12 ± 1 kcal/mol, barrier 9 ± 1 kcal/mol

C[N+]([O-])=[CH2:2].O=C1C=CC(=[O:1])C(S)=C1>>C[N+](=O)[CH2:2][O:1]c1ccc([O-])cc1S
formed O1–C2
reaction energy 12 ± 2 kcal/mol, barrier 22 ± 2 kcal/mol

C=[N+:2](C)[O-:3].O=C1C=CC(=O)C([SH:1])=C1>>C=[N:2]C.O=C1C=CC(=O)C([SH:1]=[O:3])=C1
broken N2–O3; formed S1–O3
reaction energy -3 ± 1 kcal/mol, barrier 50 ± 1 kcal/mol

C=[N+:2]([O-])[CH3:3].O=C1C=CC(=[O:1])C=C1S>>C=[N:2][O-].O=C1C=CC([O:1][CH3:3])=CC1=[SH+]
broken N2–C3; formed O1–C3
reaction energy 25 ± 2 kcal/mol, barrier 60 ± 2 kcal/mol